Retro-[2+2] cycloaddition, calculated (gas phase, electronic energies; closed-shell steps only; from a machine-learned potential)

(barrier; kcal/mol)
CC#CC1OC=C1C | C#CC.CC#CC=O | 75.7 ± 0.4
O=C1CC2(CC2)C1 | C=C1CC1.C=C=O | 58.9 ± 0.3
CO[C@@]1(C=C=S)C[C@H](N)N1 | C=CN.COC(=N)C=C=S | 64.0 ± 0.7
C/C(F)=C1/CC(=O)C1F | C=C=O.CC(F)=C=CF | 69.5 ± 0.6
C[C@@]1(S)OC[C@@H]1CCl | C=CCCl.CC(=O)S | 62.9 ± 0.6
C=C1CNC1(F)C(C)C | C=C=C.CC(C)C(=N)F | 83.3 ± 2.1